Computed reactions, easiest found (electronic energies, gas phase; reactants and products apart; from a machine-learned potential)

{
  "reactant": "NC1(Cl)CCCSS1",
  "reactions_kj_mol": [
    {
      "product": "Cl.N=C1CCCSS1",
      "barrier": 91,
      "reaction_energy": 59,
      "error": 2,
      "type": "loss of hydrogen chloride"
    },
    {
      "product": "N=C(Cl)CCCSS",
      "barrier": 210,
      "reaction_energy": 49,
      "error": 2
    },
    {
      "product": "C=CCC(N)(Cl)SS",
      "barrier": 332,
      "reaction_energy": 87,
      "error": 9
    }
  ]
}
{
  "reactant": "C[SiH]1CNN(N)O1",
  "reactions_kj_mol": [
    {
      "product": "C[SiH](N)CNN=O",
      "barrier": 120,
      "reaction_energy": -91,
      "error": 2
    },
    {
      "product": "C[SiH](CN)ON=N",
      "barrier": 207,
      "reaction_energy": -81,
      "error": 3
    },
    {
      "product": "C[SiH]1CN=NO1.N",
      "barrier": 207,
      "reaction_energy": -86,
      "error": 2,
      "type": "loss of ammonia"
    }
  ]
}
{
  "reactant": "CO[C@@H]1O[C@H](C=O)O1",
  "reactions_kj_mol": [
    {
      "product": "COC=O.O=CC=O",
      "barrier": 119,
      "reaction_energy": -55,
      "error": 1,
      "type": "retro-[2+2] cycloaddition"
    }
  ]
}
{
  "reactant": "C=C1CP1CS.CC(F)[SiH2]N",
  "reactions_kj_mol": [
    {
      "product": "C[C@H](F)[Si@H](N)C[C@H]1CP1CS",
      "barrier": 180,
      "reaction_energy": -177,
      "error": 3,
      "type": "addition"
    }
  ]
}
{
  "reactant": "S=C1CCCO/C1=C/S",
  "reactions_kj_mol": [
    {
      "product": "S=CC1=C(S)CCCO1",
      "barrier": 9,
      "reaction_energy": -8,
      "error": 3,
      "type": "[1,5] hydrogen shift"
    },
    {
      "product": "C1COC2=C(C1)SSC2",
      "barrier": 191,
      "reaction_energy": -71,
      "error": 3
    },
    {
      "product": "S/C=C1/OCCC=C1S",
      "barrier": 231,
      "reaction_energy": 16,
      "error": 3,
      "type": "[1,3] hydrogen shift"
    },
    {
      "product": "C=CCC(=S)C(=O)CS",
      "barrier": 269,
      "reaction_energy": 22,
      "error": 3
    },
    {
      "product": "O=CCCC(S)=C=CS",
      "barrier": 281,
      "reaction_energy": 85,
      "error": 3
    },
    {
      "product": "C=CCC(=S)/C(O)=C\\S",
      "barrier": 319,
      "reaction_energy": 37,
      "error": 3
    }
  ]
}
{
  "reactant": "C=C(C)[C@]1(S)CC[C@H](C)[C@@H]1C",
  "reactions_kj_mol": [
    {
      "product": "C=CC(C)CCC(S)=C(C)C",
      "barrier": 228,
      "reaction_energy": 60,
      "error": 3
    },
    {
      "product": "C[C@H]1CC[C@]2(SC[C@@H]2C)[C@H]1C",
      "barrier": 282,
      "reaction_energy": -11,
      "error": 9
    },
    {
      "product": "C=C(C)C(=S)CCC(C)CC",
      "barrier": 317,
      "reaction_energy": 40,
      "error": 3
    }
  ]
}
{
  "reactant": "CC/C(Br)=C\\F.C[SiH]1SC1=S",
  "reactions_kj_mol": [
    {
      "product": "C/C=C(\\Br)[C@H](F)S[C@H]1S[Si@H]1C",
      "barrier": 92,
      "reaction_energy": -94,
      "error": 3,
      "type": "addition"
    },
    {
      "product": "C[SiH](S)C(=S)CC/C(Br)=C\\F",
      "barrier": 194,
      "reaction_energy": -113,
      "error": 3
    }
  ]
}
{
  "reactant": "C=C=C=NOCSC",
  "reactions_kj_mol": [
    {
      "product": "C=CC#N.CSC=O",
      "barrier": 80,
      "reaction_energy": -301,
      "error": 2
    }
  ]
}
{
  "reactant": "CC1(N)CO/C1=N\\S",
  "reactions_kj_mol": [
    {
      "product": "CC(N)(C#[N+][S-])CO",
      "barrier": 177,
      "reaction_energy": 14,
      "error": 2
    },
    {
      "product": "CC1([NH3+])CO/C1=N\\[S-]",
      "barrier": 256,
      "reaction_energy": 225,
      "error": 2,
      "type": "[1,5] hydrogen shift"
    },
    {
      "product": "C=C1CO/C1=N\\S.N",
      "barrier": 318,
      "reaction_energy": 87,
      "error": 2,
      "type": "loss of ammonia"
    }
  ]
}
{
  "reactant": "O=C1CCC(O)N1CS",
  "reactions_kj_mol": [
    {
      "product": "C=S.OC1=NC(O)CC1",
      "barrier": 169,
      "reaction_energy": 160,
      "error": 3
    },
    {
      "product": "O=C1CCC(O)[NH+]1C[S-]",
      "barrier": 204,
      "reaction_energy": 159,
      "error": 3,
      "type": "[1,3] hydrogen shift"
    },
    {
      "product": "O=CCCC(=O)NCS",
      "barrier": 247,
      "reaction_energy": 42,
      "error": 3
    },
    {
      "product": "O=CCC/C(O)=N/CS",
      "barrier": 260,
      "reaction_energy": 98,
      "error": 3
    },
    {
      "product": "CCC(=O)N(C=O)CS",
      "barrier": 387,
      "reaction_energy": 18,
      "error": 3
    }
  ]
}
{
  "reactant": "BNC(CNCC)SS",
  "reactions_kj_mol": [
    {
      "product": "CCNCC1NBSS1.[H][H]",
      "barrier": 167,
      "reaction_energy": -15,
      "error": 3,
      "type": "loss of hydrogen"
    },
    {
      "product": "BNC(CN)SS.C=C",
      "barrier": 300,
      "reaction_energy": 84,
      "error": 3,
      "type": "loss of ethylene"
    },
    {
      "product": "BNC(=S)CNCC.S",
      "barrier": 314,
      "reaction_energy": 56,
      "error": 3,
      "type": "loss of hydrogen sulfide"
    },
    {
      "product": "BNC(CN=C)SS.C",
      "barrier": 373,
      "reaction_energy": 71,
      "error": 9,
      "type": "loss of methane"
    }
  ]
}
{
  "reactant": "C=C(OCC)N(C)NC",
  "reactions_kj_mol": [
    {
      "product": "C=N.CCO/C(C)=N/C",
      "barrier": 178,
      "reaction_energy": -64,
      "error": 3
    },
    {
      "product": "C=C.CNN(C)C(C)=O",
      "barrier": 197,
      "reaction_energy": -30,
      "error": 3,
      "type": "loss of ethylene"
    },
    {
      "product": "C=NC(=C)OCC.CN",
      "barrier": 297,
      "reaction_energy": -18,
      "error": 3,
      "type": "loss of methylamine"
    },
    {
      "product": "C=C.C=C(O)N(C)NC",
      "barrier": 298,
      "reaction_energy": 64,
      "error": 3,
      "type": "loss of ethylene"
    }
  ]
}